Lowest calculated barriers found (gas phase, electronic energies; relative to the pair in contact; products in contact; closed-shell steps only; ±0.8 kcal/mol)

From CC(=O)OC(=O)CC#N.[Br-]
1. C=C=O.N#CCC(=O)O.[Br-]; barrier 43.5 kcal/mol, reaction energy 13.1 kcal/mol  (loss of ketene)


From CC(=O)OC(=O)CN.[Cl-]
1. CC(=O)Cl.NCC(=O)[O-]; barrier 24.4 kcal/mol, reaction energy 20.1 kcal/mol  (substitution at carbon)


From CC(=O)OC(=O)CC(F)(F)F.[Cl-]
1. CC(=O)Cl.O=C([O-])CC(F)(F)F; barrier 18.8 kcal/mol, reaction energy 9.1 kcal/mol  (substitution at carbon)
2. CC(=O)O/C([O-])=C\C(F)(F)Cl.F; barrier 53.8 kcal/mol, reaction energy 20.8 kcal/mol
3. CC(=O)OC([O-])(CCl)C(F)(F)F; barrier 61.9 kcal/mol, reaction energy 30.0 kcal/mol


From CC(=O)OC(=O)CS(C)(=O)=O.[Cl-]
1. CC(=O)Cl.CS(=O)(=O)CC(=O)[O-]; barrier 21.7 kcal/mol, reaction energy 14.3 kcal/mol  (substitution at carbon)
2. CC(=O)OC(=O)CCl.CS(=O)[O-]; barrier 41.2 kcal/mol, reaction energy 31.3 kcal/mol  (substitution at carbon)
3. CC(=O)OC(=O)CS(=O)[O-].CCl; barrier 76.9 kcal/mol, reaction energy 24.7 kcal/mol  (substitution at carbon)


From CC(=O)OC(=O)CC(C)C.[Cl-]
1. C=C([O-])OC(C)=O.CC(C)Cl; barrier 59.6 kcal/mol, reaction energy 34.7 kcal/mol  (substitution at carbon)


From C=CCCC(=O)OC(C)=O.[Cl-]
1. C=CCCC(=O)[O-].CC(=O)Cl; barrier 22.3 kcal/mol, reaction energy 18.1 kcal/mol  (substitution at carbon)
2. C=C([O-])OC(C)=O.C=CCCl; barrier 61.7 kcal/mol, reaction energy 47.3 kcal/mol
3. C=CC(Cl)CC=O.CC(=O)[O-]; barrier 74.8 kcal/mol, reaction energy 26.2 kcal/mol


From CC(=O)OC(=O)CC(N)=O.[Cl-]
1. C=C([O-])OC(C)=O.NC(=O)Cl; barrier 65.2 kcal/mol, reaction energy 36.1 kcal/mol  (substitution at carbon)


From CC(=O)OC(=O)Cc1ccc(Cl)cc1.[C-]#N
1. CC(=O)OC([O-])(C#N)Cc1ccc(Cl)cc1; barrier 7.1 kcal/mol, reaction energy -3.5 kcal/mol  (addition)
2. CC(=O)C#N.O=C([O-])Cc1ccc(Cl)cc1; barrier 14.8 kcal/mol, reaction energy -2.9 kcal/mol  (substitution at carbon)
3. C#N.C=C([O-])OC(=O)Cc1ccc(Cl)cc1; barrier 20.7 kcal/mol, reaction energy 8.4 kcal/mol  (hydrogen transfer between molecules)
4. CC(=O)OC(=O)Cc1ccc(C#N)cc1.[Cl-]; barrier 38.1 kcal/mol, reaction energy -26.2 kcal/mol  (substitution at carbon)